Calculated relative energies of isomers, kcal/mol (gas phase, no zero-point energy; best shapes found; ±0.6 kcal/mol)

| isomer | energy |
|---|---|
| C/C(=N\C#N)NC=O | 0.0 |
| CC1(N(O)C#N)C=N1 | 92.8 |
| C[C@]12N[C@H]1ON2C#N | 95.7 |
| CC1=NC1ON=C=N | 97.0 |

| isomer | energy |
|---|---|
| Fc1c[nH]cc1CS | 0.0 |
| F[C@H]1CN=C[C@@]12CS2 | 10.1 |
| FC1=C(CS)C=NC1 | 11.2 |
| FC1C=NC=C1CS | 18.6 |
| FC12CNC=C1CS2 | 26.9 |